Lowest calculated barriers found (electronic energies, gas phase; relative to separate molecules; products apart, ions in contact; closed-shell steps only; from a machine-learned potential)

product, barrier, reaction energy (eV)

Reactions of BrC1CC=CC1.CC(O)CPO
C[C@H](O)CP(O)[C@@H]1CC[C@@H](Br)C1	1.65 ± 0.04	-1.23 ± 0.04  (addition)
C[C@H](O)CPO[C@@H]1CC[C@H](Br)C1	2.40 ± 0.04	-0.49 ± 0.04  (addition)
C[C@H](CPO)O[C@@H]1CC[C@H](Br)C1	2.48 ± 0.04	-0.58 ± 0.04  (addition)
C[C@H](O)CP(O)[C@@H]1CC[C@H](Br)C1	3.10 ± 0.04	-1.25 ± 0.04  (addition)
C[C@](O)(CPO)[C@@H]1CC[C@@H](Br)C1	3.82 ± 0.04	-1.04 ± 0.04  (addition)


Reactions of C/C=N/N1CS1.OC1(Br)N=N1
C/C=[NH+]/N1CS1.O=C1N=N1.[Br-]	0.63 ± 0.04	+0.22 ± 0.03  (loss of bromide)


Reactions of N=CC(=N)O/C=C/Br
N#CC=N.O=CCBr	1.69 ± 0.02	+0.16 ± 0.03
N=C=CNC(Br)C=O	2.40 ± 0.03	+0.34 ± 0.02  ([3,3] sigmatropic shift)
N=C=C(N)O/C=C/Br	3.14 ± 0.02	+1.28 ± 0.02  ([1,3] hydrogen shift)
N=C=C=N.O=CCBr	3.56 ± 0.02	+1.93 ± 0.02


Reactions of C=C(O)C(C=O)(CS)NC=O
C=C(O)C(N)(C=O)CSC=O	1.87 ± 0.03	+0.38 ± 0.03
O=C[C@]1(CS)N[C@@H](O)CC1=O	2.06 ± 0.03	-0.22 ± 0.03
C=C(O)[C@]1(CS)N=CO[C@@H]1O	2.32 ± 0.03	+0.16 ± 0.03
N=COC/C(O)=C(/C=O)CS	2.48 ± 0.03	+0.41 ± 0.03  ([3,3] sigmatropic shift)
C/C(O)=C(CS)\N=C/OC=O	2.68 ± 0.04	+0.28 ± 0.03
C[C@]1(O)N(C=O)[C@]1(C=O)CS	2.72 ± 0.03	+0.58 ± 0.03
O=CC1(CS)NCOCC1=O	3.13 ± 0.03	+0.34 ± 0.03


Reactions of BC1[BH2-][S+]1C(C)C(C)O
BC1[BH2-][S+]1/C(C)=C\C.O	2.94 ± 0.03	+0.57 ± 0.03  (loss of water)
BC1[BH2-][S+]1C(C)C=C.O	3.13 ± 0.03	+0.66 ± 0.03  (loss of water)
BC1[BH2-][S+]1CC.CC=O	4.06 ± 0.03	+0.65 ± 0.03  (loss of acetaldehyde)


Reactions of C#CC(=C)/C(O)=C/O
C#C/C(C)=C(/O)C=O	1.86 ± 0.02	-0.65 ± 0.01
C=C1C(=C)C1(O)C=O	2.74 ± 0.01	+0.47 ± 0.01
C=C1O/C(=C\O)C1=C	3.23 ± 0.03	0.00 ± 0.01


Reactions of NC(=O)C1CS1.SC/C=C1/CO1
N=C(O[C@]1(CCS)CO1)[C@@H]1CS1	1.63 ± 0.04	-0.54 ± 0.04  (addition)
NC(=O)C([S-])C[O+]1C/C1=C/CS	2.32 ± 0.04	+1.77 ± 0.04
O=C(N[C@]1(CCS)CO1)[C@@H]1CS1	2.46 ± 0.04	-1.30 ± 0.04  (addition)


Reactions of CCS/C(Br)=C/O
C=C.OCC(=S)Br	2.33 ± 0.02	+1.32 ± 0.02  (loss of ethylene)
CCC(O)C(=S)Br	2.81 ± 0.09	-0.05 ± 0.02  ([1,3] shift of a group)
CCBr.OC=C=S	3.23 ± 0.09	+1.51 ± 0.02
CCSC(Br)C=O	3.26 ± 0.02	-0.04 ± 0.02
C=C.O/C=C(/S)Br	3.44 ± 0.02	+1.40 ± 0.02  (loss of ethylene)


Reactions of FC1=C=C2ON2CC1
O=C1C2=C(F)CCN12	0.14 ± 0.10	-2.29 ± 0.02  ([1,3] shift of a group)
N=CCC(F)=C=C=O	0.78 ± 0.03	-3.27 ± 0.02


Reactions of CC1=CCC(O)(Br)CN1
Br.CC1=CCC(=O)CN1	1.42 ± 0.03	+0.50 ± 0.03  (loss of hydrogen bromide)
CC1=[NH+]CC([O-])(Br)CC1	1.45 ± 0.03	+0.92 ± 0.03  ([1,4] hydrogen shift)
CC1=CCC(Br)=CN1.O	3.43 ± 0.03	+0.53 ± 0.03  (loss of water)
C/C=C(/C)NCC(=O)Br	3.80 ± 0.03	+0.31 ± 0.03


Reactions of CC[SiH2]C#N.NCCC(O)F
CC[SiH2]C(=N)OC(F)CCN	2.43 ± 0.03	+0.24 ± 0.03  (addition)
CC[SiH2]C(=N)NCCC(O)F	2.78 ± 0.03	-0.02 ± 0.03  (addition)


Reactions of CCC(/C=C/C=C=O)OC
CC[C@H](OC)[C@H]1C=CC1=O	1.41 ± 0.02	+0.21 ± 0.02  (ring closure (ring of 4))
CC[C@H](OC)[C@@H]1[C@H]2C(=O)[C@H]21	2.99 ± 0.02	+1.11 ± 0.02
C/C=C/C=C/C=C=O.CO	3.01 ± 0.02	+0.54 ± 0.02  (loss of methanol)
CO[C@H]1[C@H](C)[C@@H]1/C=C\C=O	3.09 ± 0.02	+0.47 ± 0.02
CCC1CC=CC(=O)CO1	3.32 ± 0.02	-0.95 ± 0.02